C[Si](C)(Cl)CC1CO1 with 5 partners: lowest calculated barriers found (gas phase, electronic energies; reactants and products apart; closed-shell steps only; from a machine-learned potential)

| partner | products | barrier (kJ/mol) | reaction energy (kJ/mol) |
|---|---|---|---|
| hydrogen fluoride | C[Si](C)(Cl)CC(F)CO | 122 ± 3 | -109 ± 3 |
| phosphaethene | C[Si](C)(Cl)CC1COPC1 | 134 ± 9 | -265 ± 3 |
| hydrogen bromide | COC(Br)C[Si](C)(C)Cl | 164 ± 3 | -111 ± 3 |
| hydroxylamine | C.C[Si@@](Cl)(C[C@@H]1CO1)NO | 220 ± 3 | -56 ± 3 |
| 1,3-butadiene | C/C=C\CC[Si@@](C)(Cl)C[C@@H]1CO1 | 235 ± 9 | -73 ± 4 |